Isomers by computed energy, kcal/mol (electronic energies, gas phase; best shapes found; machine-learned potential, ±0.6 kcal/mol)

isomer,energy
C/C(Cl)=C(\CCl)C(N)=S,0.0
CC(Cl)=C=CC(N)(S)Cl,32.3
C/C(Cl)=C1\[C@@H](Cl)[C@@]1(N)S,37.0